Easiest reactions found, calculated (gas phase, no zero-point energy; reactants and products apart)

reaction, reaction energy, barrier (eV)
FB(F)F.N#CC(=O)O>>F.N#CC(=O)OB(F)F,0.61 ± 0.03,1.35 ± 0.03
FB(F)F.N#CC(=O)O>>O=C=C=[N+](O)[B-](F)(F)F,2.82 ± 0.03,4.20 ± 0.03
CC(=O)NC#N.FB(F)F>>CC(=N)[O+]=C=N[B-](F)(F)F,0.73 ± 0.03,1.63 ± 0.03
CC(=O)NC#N.FB(F)F>>C=C(O)[NH+]=C=N[B-](F)(F)F,0.70 ± 0.03,2.93 ± 0.03
FB(F)F.N#CCO>>OC/C(F)=N/B(F)F,0.39 ± 0.02,1.49 ± 0.02
FB(F)F.N#CCO>>OC1=[N+]([B-](F)(F)F)C1,0.70 ± 0.02,3.36 ± 0.02
C1=CCC=C1.N#CC(=O)O>>O=C(O)C1=N[C@H]2C=C[C@@H]1C2,-0.50 ± 0.03,0.84 ± 0.03
C1=CCC=C1.N#CC(=O)O>>N#CC(=O)OC1C=CCC1,-0.63 ± 0.03,1.05 ± 0.03
C1=CCC=C1.N#CC(=O)O>>N#C[C@]1(O)O[C@H]2C=C[C@@H]1C2,-0.02 ± 0.03,1.13 ± 0.03
C1=CCC=C1.N#CC(=O)O>>N=C(C(=O)O)C1C=CC=C1,-0.63 ± 0.03,1.34 ± 0.03
C1=CCC=C1.N#CC(=O)O>>N#CC(O)(O)C1C=CC=C1,-0.20 ± 0.03,1.54 ± 0.03
C1=CCC=C1.N#CC(=O)O>>N#C[C@H]1C=C[C@@H](C(=O)O)C1,-1.40 ± 0.03,1.79 ± 0.03
C1=CCC=C1.N#CC(=O)O>>N#CC(=O)OC1CC=CC1,-0.62 ± 0.03,1.87 ± 0.03
C1=CCC=C1.N#CC(=O)O>>N#CC(O)OC1C=CC=C1,0.46 ± 0.03,2.48 ± 0.03
C1=CCC=C1.N#CC(=O)O>>OC1=C=N[C@H]2CC=C[C@H]2O1,2.06 ± 0.03,2.52 ± 0.03
C#N.C1=CCC=C1>>C1=C[C@H]2C[C@@H]1C=N2,-0.13 ± 0.02,1.12 ± 0.02
C#N.C1=CCC=C1>>N#CC1C=CCC1,-1.09 ± 0.02,1.49 ± 0.02
C#N.C1=CCC=C1>>N=CC1C=CC=C1,-0.38 ± 0.02,1.55 ± 0.02
C#N.C1=CCC=C1>>C=NC1C=CC=C1,0.09 ± 0.02,1.96 ± 0.02
C1=CCC=C1.N#CF>>FC1=N[C@H]2C=C[C@@H]1C2,-1.08 ± 0.02,0.68 ± 0.02
C1=CCC=C1.N#CF>>N=C(F)C1C=CC=C1,-1.52 ± 0.02,1.28 ± 0.02
C1=CCC=C1.N#CF>>F/C=N/C1C=CC=C1,-0.98 ± 0.02,1.72 ± 0.03
C1=CCC=C1.C[Si](C)(C)C#N>>C[Si](C)(C)C1=N[C@H]2C=C[C@@H]1C2,0.34 ± 0.03,1.24 ± 0.03
C1=CCC=C1.C[Si](C)(C)C#N>>C[Si](C)(C)C(=N)C1C=CC=C1,0.35 ± 0.03,1.54 ± 0.03
C1=CCC=C1.C[Si](C)(C)C#N>>C[Si](C)(C)[C@H]1C=C[C@@H](C#N)C1,-0.48 ± 0.03,2.20 ± 0.03
C1=CCC=C1.C[Si](C)(C)C#N>>C[Si](C)(C#N)CC1C=CCC1,-0.70 ± 0.03,2.40 ± 0.03
C1=CCC=C1.C[Si](C)(C)C#N>>C[C@H]1C=C[C@@H]([Si](C)(C)C#N)C1,-0.73 ± 0.03,2.65 ± 0.03
C1=CCC=C1.C[Si](C)(C)C#N>>C[Si](C)(C)C(=N)C1C=C=CC1,3.14 ± 0.09,4.16 ± 0.03
C1=CCC=C1.N#C[SiH3]>>N#C[SiH2]C1C=CCC1,-1.20 ± 0.02,1.07 ± 0.03
C1=CCC=C1.N#C[SiH3]>>[SiH3]C1=N[C@H]2C=C[C@@H]1C2,0.24 ± 0.02,1.18 ± 0.02
C1=CCC=C1.N#C[SiH3]>>N=C([SiH3])C1C=CC=C1,0.20 ± 0.02,1.50 ± 0.02
C1=CCC=C1.N#C[SiH3]>>N#C[C@H]1C=C[C@@H]([SiH3])C1,-0.61 ± 0.02,1.93 ± 0.02
C1=CCC=C1.N#C[SiH3]>>C1=CCC(C2=N[SiH2]2)C1,0.23 ± 0.02,2.42 ± 0.02